Computed reactions and barriers (gas phase, electronic energies; products apart; ±0.5 kcal/mol)

reactant: NCC(N)[O:1][CH2:2][SH:3]
product: NCC(N)[OH:1].[CH2:2]=[S:3]
bonds: broken O1–C2, S3–H4; formed O1–H4
barrier: 41.6 kcal/mol
reaction energy: 16.0 kcal/mol

reactant: NC[CH:1]([NH2:2])[O:3]CS
product: NC[CH:1]=[NH:2].SC[OH:3]
bonds: broken C1–O3, N2–H4; formed O3–H4
barrier: 45.2 kcal/mol
reaction energy: 16.0 kcal/mol

reactant: NC(C[NH2:1])O[CH2:2][SH:3]
product: NC1C[NH:1][CH2:2]O1.[SH2:3]
bonds: broken N1–H4, C2–S3; formed N1–C2, S3–H4
barrier: 61.1 kcal/mol
reaction energy: 4.9 kcal/mol